Calculated reaction path (gas phase, no zero-point energy; from a machine-learned potential, ±0.7 kcal/mol)

C[C@@H]1NC(=O)O[C@H]1C → C[C@@H]1N=C(O)O[C@H]1C ([1,3] hydrogen shift)

Reactant (Å):
C 1.17 1.44 -0.38
C 0.61 0.16 0.20
N 1.29 -1.03 -0.28
C 0.41 -2.09 -0.34
O 0.67 -3.26 -0.44
O -0.86 -1.60 -0.30
C -0.81 -0.16 -0.27
C -1.91 0.36 0.60
H 0.56 2.29 -0.07
H 2.19 1.61 -0.03
H 1.18 1.39 -1.46
H 0.62 0.20 1.30
H 2.22 -1.26 0.02
H -0.92 0.19 -1.30
H -2.88 0.08 0.20
H -1.82 -0.04 1.61
H -1.86 1.45 0.65

Transition state (Å), 56.9 kcal/mol above it:
C 1.16 1.49 -0.46
C 0.62 0.25 0.22
N 1.32 -0.97 -0.14
C 0.44 -1.91 -0.32
O 0.97 -3.06 -0.40
O -0.84 -1.57 -0.35
C -0.82 -0.11 -0.25
C -1.92 0.34 0.67
H 0.54 2.36 -0.22
H 2.17 1.70 -0.13
H 1.18 1.35 -1.54
H 0.63 0.39 1.30
H 1.94 -2.16 -0.13
H -0.98 0.26 -1.26
H -2.89 0.03 0.30
H -1.78 -0.08 1.67
H -1.91 1.43 0.75

Product (Å), at +15.7 kcal/mol:
C 1.12 1.58 -0.50
C 0.60 0.37 0.24
N 1.43 -0.82 0.01
C 0.61 -1.75 -0.25
O 0.91 -3.02 -0.49
O -0.70 -1.51 -0.31
C -0.81 -0.06 -0.21
C -1.93 0.31 0.72
H 0.48 2.44 -0.34
H 2.13 1.83 -0.16
H 1.17 1.37 -1.57
H 0.60 0.58 1.32
H 1.86 -3.10 -0.39
H -1.00 0.30 -1.22
H -2.88 -0.08 0.36
H -1.75 -0.09 1.72
H -2.00 1.39 0.79

Bond lengths, start to saddle to product (Å; atoms in order): N3–H13 1.00, 1.34, 2.35; O5–H13 2.57, 1.35, 0.96


C=C(C(=O)SC)C(C)(Cl)CC → C=C(CC)C(=C)C(=O)SC.Cl (loss of hydrogen chloride)

Reactant (Å):
C -0.25 -0.73 -2.01
C 0.09 -0.61 -0.72
C -0.90 -1.01 0.33
O -0.60 -1.38 1.44
S -2.61 -0.85 -0.15
C -3.35 -1.50 1.35
C 1.44 -0.10 -0.26
C 2.26 0.48 -1.39
Cl 2.37 -1.54 0.36
C 1.32 0.89 0.91
C 0.45 2.10 0.58
H 0.43 -0.46 -2.80
H -1.21 -1.13 -2.30
H -3.09 -0.88 2.20
H -3.02 -2.52 1.52
H -4.43 -1.48 1.19
H 3.21 0.83 -0.99
H 2.47 -0.26 -2.15
H 1.75 1.32 -1.85
H 0.92 0.37 1.77
H 2.33 1.21 1.16
H 0.84 2.66 -0.27
H 0.41 2.77 1.43
H -0.57 1.80 0.34

Transition state (Å), 51.4 kcal/mol above it:
C -0.09 -0.94 -2.05
C 0.09 -0.50 -0.79
C -0.88 -0.94 0.28
O -0.59 -1.13 1.43
S -2.55 -1.11 -0.31
C -3.28 -1.73 1.21
C 1.19 0.39 -0.44
C 2.26 0.65 -1.34
Cl 2.85 -1.69 0.35
C 1.17 1.13 0.85
C 0.15 2.27 0.72
H 0.57 -0.66 -2.85
H -0.90 -1.61 -2.29
H -3.14 -1.01 2.01
H -2.82 -2.68 1.49
H -4.34 -1.87 1.01
H 2.88 -0.24 -0.85
H 2.14 0.40 -2.39
H 2.80 1.57 -1.15
H 0.90 0.47 1.66
H 2.17 1.53 1.03
H 0.40 2.95 -0.09
H 0.15 2.85 1.65
H -0.86 1.89 0.56

Product (Å), at +9.6 kcal/mol:
C -0.37 -0.23 -2.35
C 0.03 -0.17 -1.07
C -0.70 -0.96 -0.03
O -0.14 -1.44 0.94
S -2.44 -1.12 -0.28
C -2.80 -2.18 1.13
C 1.20 0.60 -0.62
C 2.35 0.53 -1.29
Cl 2.89 -1.71 1.87
C 1.04 1.47 0.61
C -0.10 2.47 0.47
H 0.16 0.33 -3.11
H -1.20 -0.85 -2.66
H -2.48 -1.70 2.05
H -2.31 -3.14 1.02
H -3.88 -2.32 1.13
H 1.68 -1.58 1.43
H 2.47 -0.12 -2.14
H 3.21 1.11 -0.99
H 0.86 0.83 1.48
H 1.98 1.99 0.79
H 0.05 3.12 -0.39
H -0.17 3.09 1.36
H -1.06 1.96 0.34

Bond lengths, start to saddle to product (Å; atoms in order): C7–Cl9 1.82, 2.77, 3.79; C8–H17 1.09, 1.20, 3.51; Cl9–H17 2.85, 1.88, 1.29